C[Si](C)(C)CCCl with 6 partners: lowest computed barriers found (electronic energies, gas phase; relative to separate molecules; products apart, ions in contact; closed-shell steps only; from a machine-learned potential, ±0.7 kcal/mol)

| partner | products | barrier (kcal/mol) | reaction energy (kcal/mol) |
|---|---|---|---|
| nitrone | C=[N+](C)OCC[Si](C)(C)C.[Cl-] | 31.3 | 8.9 |
| hydrogen cyanide | C[Si](C)(C)/N=C\CCCl | 70.6 | -17.3 |
| hydrogen sulfide | C.C[Si](C)(S)CCCl | 52.4 | -17.6 |
| formic acid | C.C[Si](C)(CCCl)OC=O | 47.4 | -26.2 |
| boron trifluoride | C[Si](C)(C)CCF.FB(F)Cl | 35.5 | 20.9 |
| hydrogen fluoride | C.C[Si](C)(F)CCCl | 37.6 | -37.2 |